Computed activation energies (electronic energies, gas phase; relative to separate molecules; from a machine-learned potential, ±0.7 kcal/mol)

reaction, barrier (kcal/mol)
C=CN(C)C.OCCCF>>CC(OCCCF)N(C)C  34
C=CN(C)C.OCCCF>>C[C@H]([C@@H](CO)CF)N(C)C  73